Loss of dimethylamine, calculated (gas phase, no zero-point energy; products apart; closed-shell steps only; ±0.7 kcal/mol)

barrier, reaction energy in kcal/mol
CC(=O)CC(=O)C(O)N(C)C → CC(=O)CC(=O)C=O.CNC: 38.7, 22.0
CNCC(O)PC → CNC.CPC=O: 96.3, 17.9
CN(C)N(C)CC#CN → C=NCC#CN.CNC: 67.6, -3.8
CC(=O)C(O)N(C)C → CC(=O)C=O.CNC: 39.8, 21.6
CN(C)C(O)C(=O)Cc1ccco1 → CNC.O=CC(=O)Cc1ccco1: 45.1, 22.0
CN(C)C(O)C(=O)CS(C)(=O)=O → CNC.CS(=O)(=O)CC(=O)C=O: 43.4, 22.4